Computed reactions and their energies (electronic energies, gas phase; products apart; ±0.6 kcal/mol)

reactant: CC#CCC(C)(Cl)C(N)=S
product: CC#CCC1(C)SC1=N.Cl
reaction energy: +35 kcal/mol

reactant: CC#CCC(C)(Cl)C(N)=S
product: CC#CCC(C)(Cl)C(=N)S
reaction energy: +13 kcal/mol

reactant: CC#CCC(C)(Cl)C(N)=S
product: C=C=C(C)S/C(N)=C(\C)Cl
reaction energy: +17 kcal/mol

reactant: CC#CCC(C)(Cl)C(N)=S
product: CC#C/C=C(/C)C(=N)S.Cl
reaction energy: +27 kcal/mol

reactant: CC#CCC(C)(Cl)C(N)=S
product: C=C(Cl)C(N)=S.C=C=CC
reaction energy: +29 kcal/mol

reactant: CC#CCC(C)(Cl)C(N)=S
product: C/C=C1\CC(C)(Cl)C(=S)N1
reaction energy: -28 kcal/mol

reactant: CC#CCC(C)(Cl)C(N)=S
product: C/C=C1/CC(C)(Cl)C(=S)N1
reaction energy: -28 kcal/mol

---

reactant: CCS/C(C)=C(\N)O
product: CCS/C(C)=C(\[NH3+])[O-]
reaction energy: +17 kcal/mol

reactant: CCS/C(C)=C(\N)O
product: CCSC(C)C(N)=O
reaction energy: -21 kcal/mol

reactant: CCS/C(C)=C(\N)O
product: CC.CC(=S)C(=N)O
reaction energy: +11 kcal/mol

reactant: CCS/C(C)=C(\N)O
product: CCSC(C)=C=N.O
reaction energy: +26 kcal/mol

---

reactant: C=C(O)OC(C)(S)S
product: CC(=O)O.CC(=S)S
reaction energy: -25 kcal/mol

reactant: C=C(O)OC(C)(S)S
product: C=C(S)S.CC(=O)O
reaction energy: -15 kcal/mol

reactant: C=C(O)OC(C)(S)S
product: C=C(O)OC(C)=S.S
reaction energy: +7 kcal/mol

reactant: C=C(O)OC(C)(S)S
product: C=C(O)O.CC(=S)S
reaction energy: +2 kcal/mol

reactant: C=C(O)OC(C)(S)S
product: CC(=O)OC(C)(S)S
reaction energy: -26 kcal/mol